Computed reactions and their energies (electronic energies, gas phase; relative to separate molecules; products apart, ions in contact; closed-shell steps only; ±0.6 kcal/mol)

# C[C@H]1CC(=O)O[C@@]1(C)N

| product | reaction energy (kcal/mol) |
|---|---|
| CC(=N)C(C)CC(=O)O | 6.4 |
| C=C(N)C(C)CC(=O)O | 11.1 |
| CC(=O)C(C)CC(N)=O | 1.1 |
| CC(=O)CC(C)C(N)=O | 0.5 |
| C[C@H]1C=C(O)O[C@@]1(C)N | 24.0 |
| CCCC(=O)OC(C)=N | 13.2 |

---

# C(=C1CC1)=C1C=CC[SiH2]1

| product | reaction energy (kcal/mol) |
|---|---|
| C1#CC2=CC(CC1)C[SiH2]2 | 45.5 |
| C1=C[SiH2]C(C=C2CC2)=C1 | -10.9 |
| [SiH3]C/C=C\C#CC1=CC1 | 38.5 |
| C1=C2[SiH2]CC1C2=C1CC1 | 60.7 |

---

# C=C(CO)[SiH2]Br

| product | reaction energy (kcal/mol) |
|---|---|
| C=C=C.O[SiH2]Br | 0.0 |
| OCC(=[SiH2])CBr | 51.9 |
| C=C[SiH2]Br.C=O | 19.9 |
| OCC1=C[SiH]1Br.[H][H] | 47.3 |

---

# C#CCC(N)=O.CBC

| product | reaction energy (kcal/mol) |
|---|---|
| C=C(CC(N)=O)B(C)C | -47.9 |

---

# C[C@]1(N)C(=O)[C@@H]2O[C@@H]21

| product | reaction energy (kcal/mol) |
|---|---|
| C/C(N)=C\OC=C=O | 2.4 |

---

# C=CO.CC(=O)NOC(C)=O

| product | reaction energy (kcal/mol) |
|---|---|
| CC(=O)ONC(C)(O)CC=O | -14.7 |
| C=COC(C)=O.CC(=O)ON | -1.0 |
| CC(=O)O/N=C(/C)OCCO | -0.6 |

---

# C#CCC/C(C)=C1\C=CC=[O+]1

| product | reaction energy (kcal/mol) |
|---|---|
| C=C=CC1C=C[O+]=C1C(=C)C | 13.3 |
| C#C[C@H]1C[C@@H](C)c2ccc[o+]21 | 25.6 |
| C#C/C(C)=C1\C=CC=[O+]1.C=C | 26.2 |

---

# C=[O+][O-].CC#CCC(N)=O

| product | reaction energy (kcal/mol) |
|---|---|
| CC1=C(CC(N)=O)COO1 | -78.3 |
| CC1=C(CC(N)=O)OOC1 | -78.3 |